Calculated reactions, lowest barriers found (gas phase, no zero-point energy; products apart)

Start: CC1=NC(C)(S)CCC1
→ CC1=[NH+]C(C)([S-])CCC1: ΔE = +17.1 ± 0.6 kcal/mol, barrier 28.2 ± 0.6 kcal/mol
→ CC1=CCCC(C)=N1.S: ΔE = +17.9 ± 0.6 kcal/mol, barrier 44.0 ± 0.6 kcal/mol
→ C=C1CCCC(C)=N1.S: ΔE = +19.1 ± 0.6 kcal/mol, barrier 56.6 ± 0.7 kcal/mol
→ C=C(S)CCCC(C)=N: ΔE = +16.7 ± 0.6 kcal/mol, barrier 68.7 ± 0.6 kcal/mol
→ C[C@H]1CCC[C@]2(C)SN12: ΔE = +19.9 ± 0.6 kcal/mol, barrier 73.3 ± 2.1 kcal/mol
→ CCC/C(C)=N\C(C)=S: ΔE = +10.4 ± 0.6 kcal/mol, barrier 77.4 ± 0.6 kcal/mol
→ CC/C=C(C)\N=C(/C)S: ΔE = +16.7 ± 0.6 kcal/mol, barrier 108.9 ± 0.6 kcal/mol
Start: C[C@]1(Br)C[C@H]2N[C@H]21
→ CC1=CNC(Br)C1: ΔE = -32.3 ± 0.5 kcal/mol, barrier 41.9 ± 2.1 kcal/mol
→ CC(C)(Br)C1C=N1: ΔE = +2.0 ± 0.5 kcal/mol, barrier 69.7 ± 2.1 kcal/mol